Loss of propene, calculated (gas phase, electronic energies; products apart; closed-shell steps only; ±0.6 kcal/mol)

(barrier, reaction energy; kcal/mol)
CC/C(C)=N/CC(C)C | C=CC.C=NC(C)CC | 62 | 29
COC(S)OC(C)C | C=CC.COC(O)S | 66 | 16
C=CC/C=C/CBr | C#CCBr.C=CC | 72 | 39
C=C(C)C(C)(N)OC(C)(C)O | C=CC.CC(=N)OC(C)(C)O | 87 | 4